Computed reactions and their energies (gas phase, electronic energies; products apart; closed-shell steps only; ±0.04 eV)

reaction, reaction energy (eV)
CC[C@@H](C)[C@](C)(C#N)ON -> CCC(C)C(C)=C=N.N=O | 2.21
CC[C@@H](C)[C@](C)(C#N)ON -> CC[C@@H](C)[C@@]1(C)ONC1=N | 0.51
C=CC(S/C=C/Br)c1ccco1 -> S=CC(Br)C/C=C/c1ccco1 | -0.40
C=CC(S/C=C/Br)c1ccco1 -> C=C/C=C1\OC=C[C@@H]1[C@H](Br)C=S | 0.34
C=CC(S/C=C/Br)c1ccco1 -> C/C=C/c1ccco1.S=C=CBr | 0.85
C=CC(S/C=C/Br)c1ccco1 -> C=C=Cc1ccco1.S=CCBr | 1.27
C=CC(S/C=C/Br)c1ccco1 -> C=C[C@@H]1S[C@H]2[C@H](Br)[C@H]3C=C[C@@]12O3 | 1.24